Computed reactions, easiest found (electronic energies, gas phase; products apart; machine-learned potential)

Reactions of C=C[C@](C)(CN)[C@@](O)(Cl)CO

| product | barrier (kcal/mol) | reaction energy (kcal/mol) |
|---|---|---|
| C=CC(C)(CN)C(=O)CO.Cl | 37.6 ± 0.8 | +10.9 ± 0.8 |
| C/C=C(\C)CN.O=C(Cl)CO | 46.8 ± 0.8 | +11.3 ± 0.8 |
| C/C=C(\C)C(O)(Cl)CO.C=N | 57.6 ± 0.8 | +22.0 ± 0.8 |
| C[C@@H]1OC[C@](O)(Cl)[C@@]1(C)CN | 60.8 ± 0.8 | -11.1 ± 0.8 |
| C/C=C(\C)CN.O/C=C(\O)Cl | 72.9 ± 0.8 | +29.0 ± 0.8 |
| C=CC(C)CN.O=C(Cl)CO | 98.3 ± 0.8 | +13.0 ± 0.8 |

* * *

Reactions of CCO[C@H]1N2C[C@@]12CC

| product | barrier (kcal/mol) | reaction energy (kcal/mol) |
|---|---|---|
| C=C(CC)/N=C/OCC | 34.0 ± 0.6 | -36.1 ± 0.6 |
| C=N/C(=C\OCC)CC | 42.3 ± 2.1 | -19.8 ± 0.6 |
| CCOCC1(CC)C=N1 | 69.8 ± 0.6 | -1.2 ± 0.6 |

* * *

Reactions of C=COCC(=C)c1ccc(Cl)cc1

| product | barrier (kcal/mol) | reaction energy (kcal/mol) |
|---|---|---|
| C=C(CCC=O)c1ccc(Cl)cc1 | 34.1 ± 0.9 | -17.1 ± 0.9 |